[1,3] hydrogen shift, calculated reaction energy (gas phase, electronic energies; closed-shell steps only)

reaction energy in kcal/mol
[BH3-]/[NH+]=C(/C)CC(=O)O → BNC(C)CC(=O)O: -26.8 ± 0.6
CO[SiH](N)O/C=C(\N)O → CO[SiH](N)OCC(N)=O: -25.4 ± 0.6
C[C@H](N=O)[C@H](O)SC1=CC1 → CC(N[O-])/C(O)=[S+]/C1=CC1: 25.6 ± 2.1
C=C1CC(=O)NC1C → C=C1CC(O)=NC1C: 11.1 ± 0.6
O=C1CC(CS)=CN1 → OC1=NC=C(CS)C1: 11.3 ± 0.6
C=C(C)C(N)(N)/C=N/C → C=C(C)C(N)([NH3+])/[C-]=N/C: 59.8 ± 0.6
C=CN/C(O)=C(\C)N → C/C=N/C(O)=C(\C)N: -7.4 ± 0.6
C[SiH](Cl)C(=O)CN → C[SiH](Cl)/C(O)=C\N: 3.6 ± 0.5
C[C@H]1CCC(=O)[C@H]1N=O → CC1CCC(O)=C1N=O: -3.8 ± 0.6
C/N=N/[C@H](C)/N=N/[C@H](C)N → C=NN[C@H](C)/N=N/[C@H](C)N: 0.1 ± 0.7
C=CC(=O)C(=C)C(N)S → C=C=C(O)C(=C)C(N)S: 26.4 ± 0.6
CC(=O)C(O)COP(=O)(O)O → C=C(O)C(O)COP(=O)(O)O: 15.0 ± 0.8
C=C1CC(=O)NC1C → C=C1C=C(O)NC1C: 19.7 ± 0.6
CC(=O)[P+](C)(C)C=N → C=C(O)[P+](C)(C)C=N: 3.0 ± 0.6
CC1=CCC(=O)C1(N)PO → CC1=CC=C(O)C1(N)PO: 10.6 ± 0.7